[1,3] hydrogen shift: 6 computed examples (gas phase, no zero-point energy; closed-shell steps only; from a machine-learned potential, ±0.5 kcal/mol)

(reaction energy, barrier; kcal/mol)
C=C(C)CC(CO)c1ccco1 → C=C(C)C/C(CO)=C1\CC=CO1: 15.0, 100.3
COC(=O)C(C)CO → CO/C(O)=C(\C)CO: 27.4, 80.1
CC(=O)CC(CN)CO → C=C(O)CC(CN)CO: 11.4, 73.8
N[C@H]1CCN[C@H]1S → N[C@H]1CC[NH2+][C@H]1[S-]: 16.9, 26.7
CC(=O)C(C)C(C)=S → C=C(S)C(C)C(C)=O: 5.0, 60.8
O=C1OSC(=O)C1F → O=c1osc(O)c1F: 4.2, 79.3